Computed reactions, easiest found (gas phase, no zero-point energy; products apart; from a machine-learned potential)

**O=NSCO**
→ C=O.ON=S: ΔE = 24.1 ± 0.4 kcal/mol   Ea = 30.7 ± 0.3 kcal/mol
→ N=O.OC=S: ΔE = 17.6 ± 0.3 kcal/mol   Ea = 35.9 ± 0.4 kcal/mol
→ OCON=S: ΔE = 6.7 ± 0.3 kcal/mol   Ea = 44.5 ± 0.4 kcal/mol
→ C=S.O=NO: ΔE = 29.0 ± 0.3 kcal/mol   Ea = 54.2 ± 0.4 kcal/mol
→ C=O.O=NS: ΔE = 20.6 ± 0.3 kcal/mol   Ea = 55.9 ± 0.3 kcal/mol
→ O=NOCS: ΔE = 11.1 ± 0.3 kcal/mol   Ea = 56.7 ± 0.6 kcal/mol
→ O=NC(O)S: ΔE = 2.4 ± 0.3 kcal/mol   Ea = 66.6 ± 2.1 kcal/mol